Ring closure (ring of 4), calculated reaction energy and barrier (electronic energies, gas phase; closed-shell steps only)

(reaction energy, barrier; kJ/mol)
C=CC(=O)NNC | CNNC1=CCO1 | +172 ± 2 | 262 ± 2
CC(C)=C(C=O)P(C)C | CP(C)C1=COC1(C)C | +74 ± 3 | 185 ± 3
C=C/C(=C\Cl)OCC | CCOC1=CCC1Cl | +19 ± 2 | 213 ± 2
C#CCN(C)N=O | C[N+]1(N=O)C=[C-]C1 | +298 ± 2 | 304 ± 2
C=C([SiH3])/C(Br)=C/C | CC1CC([SiH3])=C1Br | +18 ± 2 | 161 ± 2
C=C/C(O)=C/C(O)O | OC1=CCC1C(O)O | +34 ± 1 | 193 ± 1
C=C1[C@H](F)[C@]12CPN2 | FC1[C-]2C[NH+]3PCC213 | +236 ± 2 | 264 ± 2
CC1(N)CCCC=C1C(=N)Cl | C[C@]12CCC[C@H]([NH2+]1)/C2=C(/[NH-])Cl | +223 ± 3 | 275 ± 3
C#CC(C)(N)[O-] | CC1(N)[C-]=CO1 | +96 ± 2 | 197 ± 2
C=C/C(=C\C)OC | COC1=CCC1C | +25 ± 1 | 206 ± 1
C/C=C/N=C(/C)Br | C[C@H]1C=N[C@@]1(C)Br | +52 ± 2 | 210 ± 2
CON/C=C/C(=O)F | CONC1C=C(F)O1 | +175 ± 2 | 198 ± 2